Computed reactions, easiest found (gas phase, electronic energies; products apart)

From C/C(=C\P)OC(=S)C(F)=S

| product | barrier (kcal/mol) | reaction energy (kcal/mol) | kind |
|---|---|---|---|
| C[C@]1(F)OC(=S)C(=S)[C@H]1P | 34.0 ± 0.8 | -26.8 ± 0.7 |  |
| C/C(C=P)=[O+]/C(S)=C(/F)[S-] | 36.5 ± 0.7 | 27.1 ± 2.1 | [1,6] hydrogen shift |
| CC(=O)C(P)SC(F)=C=S | 39.4 ± 0.7 | 5.0 ± 0.7 | [3,3] sigmatropic shift |
| C=C=CP.O=C(S)C(F)=S | 51.1 ± 0.7 | 26.0 ± 0.7 |  |
| C=C1OC(=S)[C@H](F)S[C@H]1P | 55.5 ± 0.7 | -7.3 ± 0.7 |  |